Isomers, calculated energies in kcal/mol (electronic energies, gas phase; best shapes found; machine-learned potential, ±0.5 kcal/mol)

CC/C=C/[CH-][N+](N)=P < CCC=C=CN(N)P < CCC=C=CN([NH3+])[PH-]
0, 7, 47

C[C@@H]1[C@@H](C)CCC[C@@]1(C)O < C[C@@H]1C(C)(C)CC[C@@]1(C)O < C=C(C)[C@@H](C)[C@](C)(O)CC
0, 4, 22